Calculated reactions, lowest barriers found (electronic energies, gas phase; reactants and products apart; machine-learned potential)

Start: BC(O)=C=NC.O=C1CCNN1

| product | barrier (kJ/mol) | reaction energy (kJ/mol) |
|---|---|---|
| BC(O)=C=NC.OC1=NNCC1 | 50 ± 4 | 30 ± 4 |

* * *

Start: N#CCBO

| product | barrier (kJ/mol) | reaction energy (kJ/mol) |
|---|---|---|
| C=C=NBO | 158 ± 1 | 30 ± 2 |
| B=O.C=C=N | 177 ± 2 | 166 ± 1 |
| N#CCB=O.[H][H] | 259 ± 2 | 84 ± 2 |
| N=C=CBO | 340 ± 2 | 70 ± 1 |
| OB1C[C]N1 | 345 ± 2 | 155 ± 2 |

* * *

Start: C=C=C/C(=C\C)SC

| product | barrier (kJ/mol) | reaction energy (kJ/mol) |
|---|---|---|
| C=C/C=C(\C=C)SC | 132 ± 2 | -57 ± 2 |
| C=C(C)/C=C1\SC1C | 273 ± 2 | -58 ± 2 |
| C#C/C=C(/CC)SC | 323 ± 2 | 3 ± 2 |